Easiest reactions found, calculated (electronic energies, gas phase; reactants and products apart; ±0.5 kcal/mol)

Start: COC/N=C/Cl.FC1(Cl)C=N1
→ C=N[C@@H](Cl)N1[C@@H](OC)[C@@]1(F)Cl: activation energy 41.3 kcal/mol; energy change -20.6 kcal/mol

Start: C=C1C(=O)CP1N
→ C=C(O)C(=C)P=N: activation energy 37.6 kcal/mol; energy change 13.4 kcal/mol
→ C=C=O.C=C=PN: activation energy 53.6 kcal/mol; energy change 42.2 kcal/mol
→ C=C=C=O.C=PN: activation energy 55.5 kcal/mol; energy change 49.7 kcal/mol
→ C=C1C(O)=CP1N: activation energy 74.6 kcal/mol; energy change 6.8 kcal/mol
→ CC12NP1CC2=O: activation energy 78.0 kcal/mol; energy change 3.2 kcal/mol

Start: COC1(C)[BH2-][NH2+]1.O=C1[C@@H]2C(=S)[C@H]12
→ CO[C@@](C)(N)[BH2-]/[O+]=C1\[C@H]2C(=S)[C@@H]12: activation energy 6.4 kcal/mol; energy change -3.2 kcal/mol